Computed barriers for different R in [R]C=CCO (loss of hydrogen) (gas phase, electronic energies; products apart; closed-shell steps only; lowest routes found)

R = chloromethyl: OC/C=C/CCl → O=C/C=C/CCl.[H][H]

barrier, reaction energy (eV)
ethyl: 3.99 ± 0.01, 0.88 ± 0.01
trifluoromethoxy: 4.23 ± 0.03, 0.94 ± 0.03
chloromethyl: 4.05 ± 0.02, 0.96 ± 0.02
silyl: 3.99 ± 0.02, 0.96 ± 0.02
trimethylsilyl: 4.00 ± 0.02, 0.96 ± 0.02
trifluoromethyl: 4.05 ± 0.02, 1.06 ± 0.02